Lowest calculated barriers found (gas phase, electronic energies; relative to separate molecules; products apart, ions in contact; closed-shell steps only; machine-learned potential)

reaction, reaction energy, barrier (kcal/mol)
CC(=O)Nc1ccc(C(=O)OO)cc1>>C.O=C=Nc1ccc(C(=O)OO)cc1,+17 ± 1,84 ± 1
C=Cc1ccc(OC(F)(F)F)cc1>>C=C=C1C=CC(OC(F)(F)F)C=C1,+40 ± 1,109 ± 1
COC(C)(CO)SN>>CO/C(C)=C/O.NS,+24 ± 1,56 ± 1
COC(C)(CO)SN>>C/[O+]=C(\C)CO.N[S-],+54 ± 2,57 ± 2
COC(C)(CO)SN>>C=C(CO)SN.CO,+19 ± 1,60 ± 1
COC(C)(CO)SN>>CNSC(C)(O)CO,-8 ± 1,94 ± 1
COC(C)(CO)SN>>COC(CO)CSN,+2 ± 1,95 ± 1
COC(C)(CO)SN>>C=O.COC(C)SN,+19 ± 1,96 ± 1
C=C1OCC(O)(S)C1=C>>C=C1OCC(=S)C1=C.O,+7 ± 1,38 ± 1
C=C1OCC(O)(S)C1=C>>C=C1C(C)=[O+]CC1(O)[S-],+24 ± 1,41 ± 1
C=C1OCC(O)(S)C1=C>>C=C1OCC(=O)C1=C.S,+7 ± 1,45 ± 1
C=C1OCC(O)(S)C1=C>>C=C=C(C)OCC(=O)S,+15 ± 1,57 ± 1
C=C1OCC(O)(S)C1=C>>OC1(S)COC2=C1CC2,+25 ± 1,58 ± 1
CS(=O)c1ccc(C2CC2)cc1>>[CH2-][S+](O)c1ccc(C2CC2)cc1,+30 ± 1,51 ± 1
CS(=O)c1ccc(C2CC2)cc1>>C/C=C/c1ccc(S(C)=O)cc1,-9 ± 1,63 ± 2
CS(=O)c1ccc(C2CC2)cc1>>C=CCc1ccc(S(C)=O)cc1,-5 ± 1,64 ± 2
Nc1ccc(OC(F)(F)F)cc1>>Nc1ccc(F)cc1.O=C(F)F,+11 ± 1,76 ± 1
Nc1ccc(OC(F)(F)F)cc1>>N=C1C=CC(OC(F)(F)F)=CC1,+28 ± 1,82 ± 1
Nc1ccc(OC(F)(F)F)cc1>>FC(F)(F)OC1=C[C@H]2N[C@H]2C=C1,+44 ± 1,90 ± 2
Nc1ccc(OC(F)(F)F)cc1>>NC1=C=CC(OC(F)(F)F)=CC1,+71 ± 1,105 ± 1
Fc1ccc(C(F)F)cc1>>FC1=C[C@H]2[C@@H](F)[C@@]2(F)C=C1,+47 ± 1,82 ± 2
Fc1ccc(C(F)F)cc1>>FC(F)[C@@]12C=C[C@@]3(F)[C@@H]1[C@H]32,+76 ± 1,110 ± 1
CC(=S)C(N)(O)CO>>CC(=S)C(=O)CO.N,+12 ± 1,36 ± 1
CC(=S)C(N)(O)CO>>CC(=S)C(=N)CO.O,+15 ± 1,58 ± 1
C1NOP1.CC1(C)N=N1>>CC1(C)N2N1[PH]21CNO1,-14 ± 1,15 ± 1
C1NOP1.CC1(C)N=N1>>CC(C)/N=N\P1CNO1,-32 ± 1,49 ± 2
N/C=C/ON.NC(O)CC=S>>N=C[C@H](ON)[C@@H](S)C[C@H](N)O,-28 ± 1,10 ± 1
N/C=C/ON.NC(O)CC=S>>N=C[C@H](ON)SCC[C@@H](N)O,-26 ± 1,16 ± 1
N/C=C/ON.NC(O)CC=S>>NC[C@H](ON)O[C@H](N)CC=S,-21 ± 1,52 ± 1
C=Cc1ccc(O)cc1>>C=CC1=CCC(=O)C=C1,+18 ± 1,72 ± 1
C=Cc1ccc(O)cc1>>C=C=C1C=CC(O)C=C1,+44 ± 1,110 ± 1
C#C[C@H](OC)[C@H](C)N>>C=C=CC(C)N.C=O,+10 ± 1,49 ± 1
C#C[C@H](OC)[C@H](C)N>>C=C1N[C@@H](C)[C@H]1OC,-8 ± 1,74 ± 1
C#C[C@H](OC)[C@H](C)N>>C#C/C=C(\C)N.CO,+7 ± 1,74 ± 1